Lowest calculated barriers found (gas phase, electronic energies; products apart; from a machine-learned potential)

Reactions of COC1=CC(CC#N)C1
- C=C(/C=C\CC#N)OC: activation energy 172 ± 3 kJ/mol; ΔE -20 ± 3 kJ/mol
- C=C=NC1(OC)C=CC1: activation energy 240 ± 3 kJ/mol; ΔE 148 ± 3 kJ/mol
Reactions of CCC1=CC(CCO)C1
- C=C(/C=C\CCO)CC: activation energy 170 ± 2 kJ/mol; ΔE -31 ± 2 kJ/mol
- C=CC1C=C(CC)C1.O: activation energy 300 ± 2 kJ/mol; ΔE 47 ± 2 kJ/mol
- C=O.CCC1=CC(C)C1: activation energy 386 ± 2 kJ/mol; ΔE 76 ± 2 kJ/mol
Reactions of OCC1C=C(CCl)C1
- C=C(/C=C\CO)CCl: activation energy 164 ± 2 kJ/mol; ΔE -25 ± 2 kJ/mol
- C=O.ClCC1C=CC1: activation energy 207 ± 2 kJ/mol; ΔE 87 ± 2 kJ/mol
- ClC[C@H]1C[C@@H]2CO[C@H]12: activation energy 301 ± 2 kJ/mol; ΔE 32 ± 2 kJ/mol
- C=C1C=C(CCl)C1.O: activation energy 304 ± 2 kJ/mol; ΔE 42 ± 2 kJ/mol
- C=C=CC(CO)CCl: activation energy 390 ± 9 kJ/mol; ΔE 19 ± 2 kJ/mol
Reactions of N#CCC1C=CC1
- C=C/C=C/CC#N: activation energy 148 ± 2 kJ/mol; ΔE -46 ± 2 kJ/mol
- C=C/C=C\CC#N: activation energy 166 ± 2 kJ/mol; ΔE -37 ± 2 kJ/mol
- N=C=CC1C=CC1: activation energy 391 ± 2 kJ/mol; ΔE 114 ± 2 kJ/mol